Calculated reactions, lowest barriers found (electronic energies, gas phase; relative to separate molecules; machine-learned potential, ±0.04 eV)

product, barrier, reaction energy (eV)

C=C(F)C(C)Cl.CC#COPC
C/C=C(/C/C(F)=C(/C)Cl)OPC	1.59	-1.99
CPO/C=C(\C)C/C(F)=C(/C)Cl	1.71	-2.03